Loss of propene, calculated barrier (electronic energies, gas phase; closed-shell steps only; ±0.5 kcal/mol)

(barrier; kcal/mol)
C/C=C/B(C)SC → C=CC.CB1CS1: 56.4
CCCC(C)=C=C(F)N=O → C=CC.CC#CC(F)N=O: 59.1
C=C(C)C(C)C1=C(C)C1 → C/C=C1C=C\1C.C=CC: 75.8
CC(C)C(=C=S)C#N → C=CC.N#CC#CS: 54.2
CCCC(=C=S)SCC → C=CC.CCSC#CS: 56.4
C=C(C)OCC(C)OCC → C=CC.CCOC(C)C=O: 83.3